Lowest calculated barriers found (gas phase, no zero-point energy; from a machine-learned potential, ±0.6 kcal/mol)

From C=C1CC(=N)NC(=O)O1
- C=C1CC(=N)N=C(O)O1: Ea = 50 kcal/mol, ΔE 14 kcal/mol
- CC(=O)CC(=N)N=C=O: Ea = 76 kcal/mol, ΔE 5 kcal/mol
- C=C(C)OC(=O)NC#N: Ea = 79 kcal/mol, ΔE 17 kcal/mol
- C=C(O)CC(=N)N=C=O: Ea = 80 kcal/mol, ΔE 16 kcal/mol
- C=C(CC#N)OC(N)=O: Ea = 82 kcal/mol, ΔE 4 kcal/mol
- C#CCC(=N)NC(=O)O: Ea = 84 kcal/mol, ΔE 22 kcal/mol
- C=C(C)OC(=O)N=C=N: Ea = 117 kcal/mol, ΔE 24 kcal/mol